Lowest calculated barriers found (gas phase, no zero-point energy; relative to the pair in contact; products in contact; ±0.5 kcal/mol)

# OCF.[Cl-]
* C=O.F.[Cl-], activation energy 35 kcal/mol, ΔE 2 kcal/mol  (loss of hydrogen fluoride)
* FCCl.[OH-], activation energy 70 kcal/mol, ΔE 63 kcal/mol  (substitution at carbon)

# C=[O+]C.CC(=O)CF
* C/[O+]=C(/C)CF.C=O, activation energy 12 kcal/mol, ΔE -1 kcal/mol  (substitution at carbon)
* CC1=[O+]C1.COCF, activation energy 28 kcal/mol, ΔE 20 kcal/mol
* C[O+](C)CC(=O)CF, activation energy 56 kcal/mol, ΔE 0 kcal/mol  (addition)

# CC(=O)OC(=O)Cc1ccccc1.[Cl-]
* CC(=O)Cl.O=C([O-])Cc1ccccc1, activation energy 24 kcal/mol, ΔE 19 kcal/mol  (substitution at carbon)
* CC(=O)[O-].O=C(Cl)Cc1ccccc1, activation energy 27 kcal/mol, ΔE 27 kcal/mol  (substitution at carbon)

# CC#[O+].CCF
* CC/[O+]=C(/C)F, activation energy 22 kcal/mol, ΔE -8 kcal/mol
* C=C.CC(=[OH+])F, activation energy 25 kcal/mol, ΔE 8 kcal/mol
* C/C=[O+]/C(C)F, activation energy 41 kcal/mol, ΔE -2 kcal/mol  (addition)

# C=C[O-].CS(=O)(=O)CF
* C=CO.C=S(=O)([O-])CF, activation energy 10 kcal/mol, ΔE 9 kcal/mol  (hydrogen transfer between molecules)
* C=CO.CS(=O)([O-])=CF, activation energy 13 kcal/mol, ΔE 11 kcal/mol  (hydrogen transfer between molecules)
* C=S(=O)([O-])CF.CC=O, activation energy 21 kcal/mol, ΔE 11 kcal/mol  (hydrogen transfer between molecules)
* C=COCF.CS(=O)[O-], activation energy 54 kcal/mol, ΔE -9 kcal/mol  (substitution at carbon)
* C=COC.O=S([O-])CF, activation energy 62 kcal/mol, ΔE 0 kcal/mol  (substitution at carbon)

# C=C(C)CF.[OH-]
* O.[CH2-]/C(C)=C\F, activation energy 7 kcal/mol, ΔE 4 kcal/mol  (hydrogen transfer between molecules)
* C=C([CH2-])CF.O, activation energy 8 kcal/mol, ΔE 1 kcal/mol  (hydrogen transfer between molecules)
* O.[CH2-]/C(C)=C/F, activation energy 9 kcal/mol, ΔE 7 kcal/mol  (hydrogen transfer between molecules)
* O.[CH-]=C(C)CF, activation energy 11 kcal/mol, ΔE 10 kcal/mol  (hydrogen transfer between molecules)
* C=C(C)CO.[F-], activation energy 14 kcal/mol, ΔE -35 kcal/mol
* [CH2-]C(C)(O)CF, activation energy 17 kcal/mol, ΔE 10 kcal/mol  (addition)

# FCC1CO1.[Cl-]
* [O-]CC(Cl)CF, activation energy 24 kcal/mol, ΔE 16 kcal/mol
* ClCC1CO1.[F-], activation energy 34 kcal/mol, ΔE 23 kcal/mol  (substitution at carbon)
* Cl.[O-]C/C=C\F, activation energy 45 kcal/mol, ΔE 40 kcal/mol
* [O-]C(CF)CCl, activation energy 54 kcal/mol, ΔE 15 kcal/mol
* C=C1CO1.F.[Cl-], activation energy 60 kcal/mol, ΔE -1 kcal/mol  (loss of hydrogen fluoride)

# FCc1ccc(Cl)cc1.[CH2-]C#N
* N#CCC1C=C(Cl)[CH-]C=C1CF, activation energy 15 kcal/mol, ΔE -2 kcal/mol  (addition)
* N#CCCc1ccc(Cl)cc1.[F-], activation energy 18 kcal/mol, ΔE -27 kcal/mol  (substitution at carbon)

# N#CCCF.O=P([O-])(O)O
* N=C(CCF)OP(=O)([O-])O, activation energy 20 kcal/mol, ΔE -2 kcal/mol  (addition)

# CC(=O)OC(=O)CBr.O=N[O-]
* CC(=O)OC(=O)CON=O.[Br-], activation energy 14 kcal/mol, ΔE -13 kcal/mol  (substitution at carbon)
* C=C([O-])OC(=O)CBr.O=NO, activation energy 19 kcal/mol, ΔE 18 kcal/mol  (hydrogen transfer between molecules)

# O=CCF.[N-]=[N+]=[N-]
* FCC1N=N[N-]O1, activation energy 25 kcal/mol, ΔE 23 kcal/mol  ([3+2] cycloaddition)
* FCC1[N-]N=NO1, activation energy 27 kcal/mol, ΔE 23 kcal/mol  ([3+2] cycloaddition)
* C=C=O.F.[N-]=[N+]=[N-], activation energy 49 kcal/mol, ΔE -7 kcal/mol  (loss of hydrogen fluoride)
* FCC1[N-]O1.N#N, activation energy 52 kcal/mol, ΔE 27 kcal/mol

# C=[O+]C.FCC1CO1
* C=O.C[O+]1CC1CF, activation energy 19 kcal/mol, ΔE 4 kcal/mol  (substitution at carbon)
* CC1=[O+]C1.COCF, activation energy 45 kcal/mol, ΔE -4 kcal/mol